Calculated barriers (gas phase, electronic energies; machine-learned potential, ±2 kcal/mol)

reaction, barrier (kcal/mol)
C=C1C2=C(C)C1NO2 -> C=C1C(=O)[C@]2(C)N[C@H]12 | 1.6